Loss of hydrogen bromide, calculated (electronic energies, gas phase; products apart; closed-shell steps only; ±0.6 kcal/mol)

(barrier, reaction energy; kcal/mol)
- CN(C)/C(CBr)=C(/O)P → Br.C=C(C(O)=P)N(C)C: 38.4, +10.9
- C=C=C([C@@H](C)Cl)[C@](C)(Br)CC → Br.C=C=C(C(=C)CC)C(C)Cl: 39.0, +19.9
- C=C=C(CO)C(C)(Br)ON → Br.C=C=C(CO)C(=C)ON: 36.6, +20.5
- C/C=C(/CC)C(C)Br → Br.C=C/C(=C/C)CC: 37.5, +19.1
- CCC(/C=N/[SiH2]C)CBr → Br.C=C(/C=N/[SiH2]C)CC: 54.4, +15.3
- CC(C)C(Br)P(C)C → Br.CC(C)=CP(C)C: 41.4, +17.8
- C[C@@H](Br)[C@@]1(Br)BC=CO1 → Br.C=CC1(Br)BC=CO1: 63.1, +23.2
- C/C=C(/CC)C(C)Br → Br.C=C/C(=C\C)CC: 44.8, +19.9
- O=C1[C@@H](O)C=N[C@@]1(O)Br → Br.O=C1N=CC(O)C1=O: 26.7, +9.4
- C=C(O)C(Br)(CC)CS → Br.C=C(O)/C(=C/C)CS: 45.1, +18.1